Calculated relative energies of isomers, kcal/mol (electronic energies, gas phase; best shapes found; from a machine-learned potential, ±0.6 kcal/mol)

CC(=O)/C(C#N)=C/F  0.0
C=NC#CC(=O)CF  47.1
CN=C=C1C(=O)C1F  61.7

CC1=NC(Br)=C(C=N)C1  0.0
CC1=NC2(Br)NC=C2C1  34.2
CC1=[NH+]C2(Br)[N-]C=C2C1  69.9

N#C/C(F)=C/CC=C=O  0.0
C=CC1=CC(F)(C#N)O1  17.8
N#C[C@]1(F)OC2=CC[C@H]21  57.6

C#CC/C(C)=[NH+]/CO  0.0
C#CC/C=[NH+]/COC  19.6
C#CC/C=N/C[OH+]C  47.5

Nc1cc[nH]c1CO  0.0
NC1=CCN=C1CO  6.5
N=C1CCN=C1CO  7.0
NC1=C(CO)N=CC1  11.5

C=C/C(CF)=C(\N)C(=O)S  0.0
C=C/C(CF)=C(\N)C(O)=S  0.8
C/C=C(/CF)C(=N)C(O)=S  1.3
C=CC(=C\F)/C(N)=C(/O)S  13.4

CC1(N)CCCC1=N  0.0
NCC1=C(N)CCC1  4.6
C=C1CCCC1(N)N  7.0
C=C(CCC)C(=N)N  7.3
C=CCCCC(=N)N  10.4
C[C@]12CCC[C@@]1(N)N2  12.5

CCC(=N)C1CCOC1  0.0
C/C=C(\N)C1CCOC1  0.1
C=C(CCO)/C(N)=C/C  7.3
C=CC(CO)/C(N)=C/C  10.2

C=C(F)/C(C)=C/CN  0.0
CC1=C(F)CC1CN  7.0
C=C(F)[C@H](C)[C@H]1CN1  13.4

C=CC1CC(=O)N1C  0.0
C=NC(=O)C/C=C/C  4.9
C=C1OCC=CN1C  13.6
C=CC1C=C(O)N1C  33.9
C=C/C=[N+](/C)C(=C)[O-]  36.2